Computed reactions, easiest found (gas phase, no zero-point energy; products apart; machine-learned potential)

{
 "reactant": "CC(F)C(=O)CCO",
 "reactions_kj_mol": [
  {
   "product": "C=C(O)C(C)F.C=O",
   "reaction_energy": 131,
   "barrier": 172,
   "error": 2,
   "type": "loss of formaldehyde"
  },
  {
   "product": "CC(F)/C(O)=C/CO",
   "reaction_energy": 37,
   "barrier": 233,
   "error": 2
  },
  {
   "product": "C=CC(=O)CCO.F",
   "reaction_energy": 56,
   "barrier": 268,
   "error": 2,
   "type": "loss of hydrogen fluoride"
  },
  {
   "product": "C/C(F)=C(\\O)CCO",
   "reaction_energy": 47,
   "barrier": 311,
   "error": 2,
   "type": "[1,3] hydrogen shift"
  },
  {
   "product": "CCF.O=C1CCO1",
   "reaction_energy": 61,
   "barrier": 371,
   "error": 2
  },
  {
   "product": "C=O.CC(=O)C(C)F",
   "reaction_energy": 84,
   "barrier": 413,
   "error": 2,
   "type": "loss of formaldehyde"
  }
 ]
}

* * *

{
 "reactant": "C[C@]12B[C@]1(F)S2",
 "reactions_kj_mol": [
  {
   "product": "CC1(BF)[C]S1",
   "reaction_energy": -102,
   "barrier": 217,
   "error": 2
  },
  {
   "product": "C=C1[S+]2[BH2-]C12F",
   "reaction_energy": -48,
   "barrier": 239,
   "error": 2
  }
 ]
}

* * *

{
 "reactant": "CNC1CON(C)N1",
 "reactions_kj_mol": [
  {
   "product": "C=O.C[N-]/[NH+]=C/NC",
   "reaction_energy": 86,
   "barrier": 102,
   "error": 2,
   "type": "retro-[3+2] cycloaddition"
  },
  {
   "product": "CN.CN1N=CCO1",
   "reaction_energy": 41,
   "barrier": 217,
   "error": 2,
   "type": "loss of methylamine"
  }
 ]
}

* * *

{
 "reactant": "C=C(Cl)C1(S)CC1",
 "reactions_kj_mol": [
  {
   "product": "SC1=C(Cl)CCC1",
   "reaction_energy": -113,
   "barrier": 213,
   "error": 9,
   "type": "[1,3] shift of a group"
  },
  {
   "product": "CC1(Cl)SC12CC2",
   "reaction_energy": 14,
   "barrier": 239,
   "error": 2
  },
  {
   "product": "C=C(Cl)C(=S)CC",
   "reaction_energy": -42,
   "barrier": 257,
   "error": 2
  },
  {
   "product": "C=C/C(S)=C(\\C)Cl",
   "reaction_energy": -43,
   "barrier": 259,
   "error": 9
  },
  {
   "product": "C=C=C(S)CCCl",
   "reaction_energy": 24,
   "barrier": 290,
   "error": 2
  }
 ]
}

* * *

{
 "reactant": "O=C(S)C/C=C(/S)OCCl",
 "reactions_kj_mol": [
  {
   "product": "O=C(S)CC=C=S.OCCl",
   "reaction_energy": 64,
   "barrier": 167,
   "error": 3
  }
 ]
}

* * *

{
 "reactant": "[BH3-]/[O+]=C(/F)CC(C)(C)C",
 "reactions_kj_mol": [
  {
   "product": "BOC(F)CC(C)(C)C",
   "reaction_energy": -131,
   "barrier": 62,
   "error": 3,
   "type": "[1,3] hydrogen shift"
  },
  {
   "product": "BO/C(F)=C/C(C)(C)C.[H][H]",
   "reaction_energy": 39,
   "barrier": 128,
   "error": 3,
   "type": "loss of hydrogen"
  },
  {
   "product": "B.CC(C)(C)CF.[C-]#[O+]",
   "reaction_energy": 134,
   "barrier": 430,
   "error": 3
  }
 ]
}